Calculated reaction path (gas phase, no zero-point energy; machine-learned potential, ±3 kJ/mol)

C[C@@H]1N[C@@H](N)CC(Br)=C1F → CC1N=CCC(Br)=C1F.N (loss of ammonia)

Reactant (Å):
C -1.8 -1.7 -0.7
C -0.5 -1.0 -0.2
N -0.9 -0.0 0.8
C 0.3 0.8 1.2
N 1.4 0.1 1.8
C 0.6 1.7 0.0
C 0.8 0.9 -1.2
Br 1.7 1.6 -2.6
C 0.3 -0.4 -1.3
F 0.4 -1.1 -2.4
H -2.3 -2.1 0.1
H -1.5 -2.4 -1.4
H -2.4 -0.9 -1.2
H 0.1 -1.8 0.2
H -1.2 -0.5 1.7
H -0.1 1.5 2.0
H 2.0 0.7 2.3
H 1.9 -0.4 1.0
H 1.5 2.2 0.2
H -0.2 2.5 -0.1

Transition state (Å), 246 kJ/mol above it:
C -2.0 -1.3 -0.8
C -0.6 -1.1 -0.2
N -0.7 -0.3 1.1
C 0.1 0.8 1.1
N 1.4 0.1 1.8
C 0.6 1.6 -0.1
C 0.8 0.7 -1.2
Br 1.9 1.3 -2.6
C 0.3 -0.6 -1.2
F 0.5 -1.4 -2.3
H -2.7 -1.7 0.0
H -2.0 -1.9 -1.6
H -2.5 -0.3 -1.0
H -0.3 -2.1 0.0
H 0.5 -0.7 1.9
H -0.2 1.5 1.9
H 1.8 0.6 2.6
H 2.1 -0.2 1.2
H 1.4 2.2 0.1
H -0.3 2.3 -0.4

Product (Å), at 29 kJ/mol:
C -2.4 -1.2 -0.8
C -1.0 -1.0 -0.2
N -1.0 -0.2 1.0
C -0.5 1.0 1.0
N 2.5 -0.1 1.8
C 0.3 1.6 -0.0
C 0.6 0.7 -1.2
Br 1.7 1.3 -2.6
C -0.0 -0.5 -1.3
F 0.2 -1.3 -2.3
H -3.0 -1.6 -0.1
H -2.3 -1.8 -1.7
H -2.8 -0.2 -1.1
H -0.6 -2.0 0.1
H 1.7 -0.7 2.0
H -0.6 1.5 1.9
H 3.0 0.0 2.7
H 3.1 -0.6 1.2
H 1.3 1.9 0.4
H -0.1 2.6 -0.4

Changing bonds at start, saddle and product (Å; atoms numbered as listed): N3–H15 1.01, 1.52, 2.99; C4–N5 1.46, 1.59, 3.25; N5–H15 2.63, 1.18, 1.01


C[C@@H]1C[C@@H](N)[C@H](C)[SiH2]O1 → C/C=C/[C@@H](N)[C@H](C)[SiH2]O

Reactant (Å):
C -0.1 -2.1 -2.2
C -0.3 -1.0 -1.2
C 1.0 -0.4 -0.7
C 0.8 0.9 0.1
N 0.8 2.1 -0.7
C -0.4 0.8 1.1
C -0.2 1.7 2.3
Si -0.9 -0.9 1.4
O -1.0 -1.6 -0.1
H 0.3 -1.7 -3.1
H 0.6 -2.9 -1.8
H -1.1 -2.6 -2.4
H -1.0 -0.3 -1.6
H 1.6 -0.2 -1.6
H 1.5 -1.2 -0.2
H 1.7 0.9 0.7
H -0.0 2.1 -1.3
H 1.6 2.2 -1.2
H -1.2 1.2 0.5
H 0.6 1.3 2.9
H -1.1 1.8 2.9
H 0.2 2.7 2.0
H 0.1 -1.6 2.2
H -2.2 -1.0 2.1

Transition state (Å), 288 kJ/mol above it:
C -0.3 -1.9 -2.5
C -0.3 -0.9 -1.4
C 0.9 -0.4 -0.9
C 0.9 0.8 0.1
N 1.1 2.1 -0.5
C -0.3 0.7 1.0
C -0.1 1.7 2.2
Si -0.8 -1.0 1.5
O -0.4 -2.1 0.4
H -0.5 -1.4 -3.4
H 0.6 -2.4 -2.6
H -1.2 -2.6 -2.3
H -1.2 -0.4 -1.1
H 1.8 -0.5 -1.5
H 0.7 -1.4 -0.2
H 1.8 0.7 0.7
H 0.3 2.3 -1.2
H 1.9 2.2 -1.0
H -1.1 1.1 0.4
H 0.7 1.3 2.9
H -1.0 1.7 2.8
H 0.1 2.7 1.9
H -0.1 -1.3 2.8
H -2.3 -1.0 1.8

Product (Å), at 35 kJ/mol:
C -0.0 -1.5 -2.9
C -0.1 -0.7 -1.7
C 0.9 -0.3 -1.0
C 0.9 0.7 0.2
N 1.2 2.0 -0.2
C -0.4 0.6 1.0
C -0.4 1.7 2.1
Si -0.7 -1.0 1.8
O -0.9 -2.3 0.9
H -0.6 -1.1 -3.8
H 1.0 -1.7 -3.2
H -0.4 -2.5 -2.8
H -1.1 -0.5 -1.3
H 1.9 -0.5 -1.4
H -0.3 -2.3 0.1
H 1.7 0.4 0.9
H 0.6 2.3 -1.0
H 2.2 2.1 -0.6
H -1.3 0.9 0.3
H 0.4 1.5 2.8
H -1.3 1.7 2.7
H -0.3 2.7 1.7
H 0.4 -1.2 2.8
H -2.0 -0.9 2.6

Bond lengths, start to saddle to product (Å; atoms in order): C2–O9 1.43, 2.13, 3.10; C3–H15 1.10, 1.26, 2.68; O9–H15 2.58, 1.45, 0.96